Easiest reactions found, calculated (gas phase, electronic energies; reactants and products apart; closed-shell steps only)

reaction, reaction energy, barrier (kJ/mol)
C#N.CN(C)C1=CC(=O)NC1=O >> CN(C)C1=CC(OC=N)=NC1=O  +60 ± 4  136 ± 4
C#N.CN(C)C1=CC(=O)NC1=O >> CN(C)C12C=C(NC1=O)OC=N2  +298 ± 4  301 ± 4
C#N.CN(C)C1=CC(=O)NC1=O >> CN(C)C1=C2NC(=O)C1N=CO2  +244 ± 4  321 ± 4
C#N.CN(C)C1=CC(=O)NC1=O >> CN(CC=N)C1=CC(=O)NC1=O  -37 ± 4  386 ± 4
CP(C)C.N=C=NCC=O >> C[PH](C)(C)N=C=NCC=O  +35 ± 3  57 ± 3
CP(C)C.N=C=NCC=O >> CC1CN(P(C)C)C(=N)O1  -162 ± 3  358 ± 3
N=C=NCC(F)F.[N-]=[N+]=N >> [N-]=[N+]=N/C(N)=N\CC(F)F  -92 ± 3  89 ± 3
N=C=NCC(F)F.[N-]=[N+]=N >> [N-]=[N+]=NC(=N)NCC(F)F  -96 ± 3  95 ± 3
N=C=NCC(F)F.[N-]=[N+]=N >> N=c1[nH]nnn1CC(F)F  -99 ± 3  140 ± 3
N=C=NCC(F)F.[N-]=[N+]=N >> N#N.N=C=[N+]([NH-])CC(F)F  -10 ± 3  162 ± 3
N=C=NCC(F)F.[N-]=[N+]=N >> N#N.[NH-]NC#[N+]CC(F)F  +36 ± 3  174 ± 3
N=C=NCC(F)F.[N-]=[N+]=N >> N=c1nn[nH]n1CC(F)F  -25 ± 3  189 ± 3
Br.CC#CCN=C=N >> Br.C/C=C1\CN1C#N  +32 ± 2  148 ± 2
Br.CC#CCN=C=N >> C/C(Br)=C\CN=C=N  -126 ± 2  153 ± 2
O=C1C=C(c2ccccc2)C(=O)N1.O=[O+][O-] >> O=C1C=C(C2=CC=C[C@@H]3OOO[C@H]23)C(=O)N1  -102 ± 5  49 ± 5
CCCCN1C=C(C)O1 >> CCCC/N=C/C(C)=O  -242 ± 3  78 ± 3
CCCCN1C=C(C)O1 >> C=CCC.CC1C=NO1  +59 ± 3  217 ± 3
CCCCN1C=C(C)O1 >> CCCCN1[C]C(C)O1  +103 ± 3  252 ± 3
C#CCN=C=N.C#[N+][O-] >> C#CCn1cnoc1=N  -238 ± 3  89 ± 3
C#CCN=C=N.C#[N+][O-] >> C#CCN(C#N)/C=N\O  -133 ± 3  129 ± 3
C#CCN=C=N.C#[N+][O-] >> C=[N+]([O-])C=C=CN=C=N  -77 ± 3  169 ± 3
CC(=O)OC1=C(S)C1 >> C=C(C=S)OC(C)=O  -156 ± 2  191 ± 3
CC(=O)OC1=C(S)C1 >> CC(=O)OC(C)=C=S  -119 ± 2  219 ± 3
CC(=O)OC1=C(S)C1 >> CC=O.O=C1CC1=S  +108 ± 2  236 ± 3
CC(=O)OC1=C(S)C1 >> C=C=O.O=C1CC1S  +65 ± 2  237 ± 3
CC(=O)OC1=C(S)C1 >> CC=O.O=C1C=C1S  +52 ± 2  272 ± 2
C=[O+][O-].O=C1C=CC(=O)N1 >> O=C1C=CC(OCOO)=N1  -125 ± 3  -45 ± 3
C=[O+][O-].O=C1C=CC(=O)N1 >> O=C1NC(=O)[C@@H]2COO[C@H]12  -270 ± 3  -14 ± 3
C=[O+][O-].O=C1C=CC(=O)N1 >> O=C1C=CC2(N1)OCOO2  -171 ± 3  -10 ± 3
C=[O+][O-].O=C1C=CC(=O)N1 >> O=C1C=CC(=O)N1COO  -218 ± 3  19 ± 3
C=[O+][O-].O=C1C=CC(=O)N1 >> O=C1/C=C\C(=O)OOCN1  -170 ± 3  42 ± 3
C=[O+][O-].O=C1C=CC(=O)N1 >> C=O.O=C1C=CC2(N1)OO2  -58 ± 3  80 ± 3
C=C(N=O)OC.S=C1CNS1 >> COC1=NOC2(CNS2)SC1  -165 ± 3  42 ± 3
C=C(N=O)OC.S=C1CNS1 >> COC(CSC1=CNS1)N=O  -39 ± 3  125 ± 4
C=C(N=O)OC.S=C1CNS1 >> C=C(OC)SNCC(=S)N=O  -47 ± 9  225 ± 9
C/C=C1/SCCC1N >> CC[C@@]12N[C@@H]1CCS2  +42 ± 2  297 ± 2
C/C=C1/SCCC1N >> C=CC(N)/C(S)=C\C  +87 ± 2  310 ± 9
C/C=C1/SCCC1N >> C=CC(N)C(=S)CC  +74 ± 2  339 ± 2
C/C=C1/SCCC1N >> C/C=C/C(N)CC=S  +84 ± 2  349 ± 3
CC(C)C(O)(O)Br >> Br.CC(C)C(=O)O  -15 ± 2  62 ± 2
CC(C)C(O)(O)Br >> CC(C)C(=O)Br.O  +14 ± 2  178 ± 2
CC(C)C(O)(O)Br >> CC(C)=C(O)Br.O  +92 ± 2  334 ± 2
CC(C)C(O)(O)Br >> CCC.O=C(O)Br  +25 ± 2  362 ± 2